Computed reactions and barriers (electronic energies, gas phase; reactants and products apart; closed-shell steps only)

O=C(Br)S[CH:2]=[CH2:1].P[CH:4]1CCC1=[CH2:3] → O=C(Br)S[CH2:2][CH2:1][CH2:3]C1=[C:4](P)CC1 (addition): broken C4–H5; formed C1–C3, C2–H5; barrier 1.24 ± 0.04 eV   ΔE -1.26 ± 0.04 eV

O=C(Br)S[CH:2]=[CH2:1].PC1C[CH2:4]C1=[CH2:3] → O=C(Br)S[CH2:2][CH2:1][CH2:3]C1=[CH:4]CC1P (addition): broken C4–H5; formed C1–C3, C2–H5; barrier 1.33 ± 0.04 eV   ΔE -1.17 ± 0.04 eV

O=C(Br)S[CH:2]=[CH2:1].P[CH:4]1CCC1=[CH2:3] → O=C(Br)S[CH:2]([CH3:1])[CH2:3]C1=[C:4](P)CC1 (addition): broken C4–H5; formed C1–H5, C2–C3; barrier 1.37 ± 0.04 eV   ΔE -1.28 ± 0.04 eV

O=[C:3](Br)[S:2]C=[CH2:1].PC1CC[C:5]1=[CH2:4] → O=[C:3](Br)[C@@:5]1([CH2:4][CH2:1]C=[S:2])CC[C@@H]1P (two become one): broken S2–C3; formed C1–C4, C3–C5; barrier 1.62 ± 0.09 eV   ΔE -1.17 ± 0.04 eV

C=CS[C:1](Br)=[O:2].P[CH:4]1CCC1=[CH2:3] → C=CS[CH:1](Br)[O:2][CH2:3]C1=[C:4](P)CC1 (addition): broken C4–H5; formed C1–H5, O2–C3; barrier 2.06 ± 0.04 eV   ΔE 0.31 ± 0.04 eV

C=C1CCC1[PH2:3].C=CS[C:1](Br)=[O:2] → C=CS[C@@H:1](Br)[O:2][PH:3][C@H]1CCC1=C (addition): broken P3–H4; formed C1–H4, O2–P3; barrier 2.64 ± 0.04 eV   ΔE -0.37 ± 0.04 eV

---

C[C:2]1=[C:3](Br)CP1.NC1=[C:1]=CC=N1 → C[C@@:2]12PC[C@:3]1(Br)[C@@:1]21C=CN=C1N ([2+1] cycloaddition): formed C1–C2, C1–C3; barrier 0.13 ± 0.10 eV   ΔE -3.06 ± 0.04 eV

---

CS/[CH:1]=[N:2]/C(C)SC[SH:3] → CS[C@H:1]1[NH:2][C@H](C)SC[S:3]1 (rearrangement): broken S3–H4; formed C1–S3, N2–H4; barrier 1.26 ± 0.03 eV   ΔE -0.29 ± 0.03 eV

CS/[CH:1]=N/[CH:2](C)[S:3][CH2:4]S → CS[CH2:1]/N=[CH:2]/C.S[CH:4]=[S:3] (fragmentation): broken C2–S3, C4–H5; formed C1–H5; barrier 1.86 ± 0.03 eV   ΔE 0.88 ± 0.03 eV

CS/C=N/C(C)[S:1][CH2:2][SH:3] → CS/C=N/C(C)[SH:1].[CH2:2]=[S:3] (fragmentation): broken S1–C2, S3–H4; formed S1–H4; barrier 1.90 ± 0.03 eV   ΔE 1.14 ± 0.03 eV

CS/[CH:1]=[N:2]/C(C)SC[SH:3] → CS[CH2:1][N:2]1C(C)SC[S:3]1 (rearrangement): broken S3–H4; formed C1–H4, N2–S3; barrier 3.52 ± 0.03 eV   ΔE 0.01 ± 0.03 eV

---

CC(=O)C/[CH:1]=[CH:2]/C[O:3][OH:4] → CC(=O)C[C@@H:1]1[C@@H:2](C[OH:3])[O:4]1 (rearrangement): broken O3–O4, O4–H5; formed C1–O4, C2–O4, O3–H5; barrier 1.93 ± 0.09 eV   ΔE -2.18 ± 0.02 eV

CC(=O)C/[CH:1]=[CH:2]/CO[OH:3] → CC(=O)C[CH:1]1[CH2:2]CO[O:3]1 (rearrangement): broken O3–H4; formed C1–O3, C2–H4; barrier 3.05 ± 0.02 eV   ΔE -0.68 ± 0.02 eV

CC(=O)[CH2:3]/C=C/[CH2:1][O:2]O → CC(=O)/[CH:3]=C/C=[CH2:1].O[OH:2] (fragmentation): broken C1–O2, C3–H4; formed O2–H4; barrier 3.45 ± 0.02 eV   ΔE 0.50 ± 0.02 eV

---

CO[C@]1(C#N)N[C@H:1](O)[S:2]1 → COC(C#N)(/[NH+]=[CH:1]\O)[S-:2] (ring opening): broken C1–S2; barrier 1.17 ± 0.03 eV   ΔE 0.53 ± 0.03 eV

CO[C@:1]1(C#N)[NH:2][C@H:3](O)[S:4]1 → CO[C:1](C#N)=[NH:2].O[CH:3]=[S:4] (retro-[2+2] cycloaddition): broken C1–S4, N2–C3; barrier 1.59 ± 0.03 eV   ΔE 0.05 ± 0.03 eV

CO[C@@]1(C#N)S[C@@H:2]([OH:3])[NH:1]1 → COC(C#N)(S[CH:2]=[O:3])[NH2:1] (rearrangement): broken N1–C2, O3–H4; formed N1–H4; barrier 1.89 ± 0.03 eV   ΔE -0.27 ± 0.03 eV

---

N=C=[C:1]1C[P:2]1[C:3](=O)[Cl:4] → N=C=[C:1]1C[P:2]([Cl:4])[C:3]1=O (rearrangement): broken C1–P2, C3–Cl4; formed C1–C3, P2–Cl4; barrier 1.08 ± 0.02 eV   ΔE -1.00 ± 0.02 eV

N=[C:1]=C1[CH2:2][P:3]1C(=O)Cl → N=[C:1]1C(=[CH2:2])[P:3]1C(=O)Cl ([1,3] shift of a group): broken C2–P3; formed C1–P3; barrier 1.14 ± 0.02 eV   ΔE 0.25 ± 0.02 eV

ClC([P:3]1C(=C=[NH:1])[CH2:2]1)=[O:4] → Cl/C(=[P:3]/C(C#[N:1])=[CH2:2])[OH:4] (rearrangement): broken N1–H5, C2–P3; formed O4–H5; barrier 1.30 ± 0.03 eV   ΔE -0.64 ± 0.02 eV